Easiest reactions found, calculated (gas phase, electronic energies; products apart; closed-shell steps only; machine-learned potential)

**CO[C@@]1(O)C[C@@H]1Cl**
→ C=CC(=O)OC.Cl: Ea = 28.4 ± 0.5 kcal/mol, reaction energy -21.6 ± 0.5 kcal/mol  (loss of hydrogen chloride)
→ CO.O=C1CC1Cl: Ea = 52.2 ± 0.5 kcal/mol, reaction energy 26.8 ± 0.5 kcal/mol  (loss of methanol)

---

**C=C([C@@H](C)N)[C@@H](C)C=N**
→ C#N.C/C=C(/C)C(C)N: Ea = 42.1 ± 0.6 kcal/mol, reaction energy 9.0 ± 0.6 kcal/mol  (loss of hydrogen cyanide)
→ C#N.C/C=C(\C)C(C)N: Ea = 43.2 ± 0.6 kcal/mol, reaction energy 7.8 ± 0.6 kcal/mol  (loss of hydrogen cyanide)
→ C=C1[C@@H](C)[C@H](N)N[C@@H]1C: Ea = 45.1 ± 0.7 kcal/mol, reaction energy -11.7 ± 0.6 kcal/mol
→ C=CC(=C)C(C)C=N.N: Ea = 74.7 ± 0.6 kcal/mol, reaction energy 13.4 ± 0.6 kcal/mol  (loss of ammonia)
→ C[C@@H](N)[C@H]1CN=C[C@@H]1C: Ea = 87.3 ± 0.6 kcal/mol, reaction energy -14.7 ± 0.6 kcal/mol
→ C[C@@H](N)[C@@]1(C)N=C[C@@H]1C: Ea = 87.5 ± 0.6 kcal/mol, reaction energy 3.9 ± 0.6 kcal/mol
→ C=C1[C@H](N)C[C@H](N)[C@@H]1C: Ea = 88.8 ± 0.6 kcal/mol, reaction energy -11.3 ± 0.6 kcal/mol
→ C=CC(C)C=N.CC=N: Ea = 101.9 ± 0.6 kcal/mol, reaction energy 20.4 ± 0.6 kcal/mol

---

**CC#C[C@@]12CO[C@@H]1N2C**
→ C=NC1OCC1=C=CC: Ea = 38.0 ± 0.6 kcal/mol, reaction energy -17.4 ± 0.6 kcal/mol
→ C=C(C#CC)N(C)C=O: Ea = 43.1 ± 2.1 kcal/mol, reaction energy -52.6 ± 0.6 kcal/mol
→ CC#CC1=C(NC)OC1: Ea = 52.1 ± 0.6 kcal/mol, reaction energy -22.7 ± 0.6 kcal/mol
→ C=N[C@H]1OC[C@@H]1C#CC: Ea = 53.3 ± 2.1 kcal/mol, reaction energy -21.8 ± 0.6 kcal/mol
→ C=C=C=C1COC1NC: Ea = 60.5 ± 0.7 kcal/mol, reaction energy -6.9 ± 0.6 kcal/mol

---

**CC#C/C(C)=C(\Cl)NC**
→ CC#C[C@@]1(C)[C@H](Cl)N1C: Ea = 71.5 ± 0.6 kcal/mol, reaction energy 13.5 ± 0.6 kcal/mol
→ CC=C=C(C)C1(Cl)CN1: Ea = 92.5 ± 0.6 kcal/mol, reaction energy 10.2 ± 0.6 kcal/mol